Loss of hydrogen fluoride, calculated reaction energy and barrier (gas phase, electronic energies; products apart, ions in contact; closed-shell steps only; from a machine-learned potential, ±0.6 kcal/mol)

reaction energy, barrier in kcal/mol
FC(F)C1C=CNC=C1 | F.FC=C1C=CNC=C1 | 11.6 | 67.9
C/C=C(/CC)C(F)=S | C=CC(=C=S)CC.F | 19.2 | 59.5
CC=C=C(C)CF | C=C(C)C#CC.F | 7.9 | 65.3
CSC(C)(F)NB(C)C | C/[S+]=C(\C)N=[B-](C)C.F | 15.7 | 44.8
C[C@H](O)C[C@@]1(F)CCO1 | CC(O)/C=C1/CCO1.F | 22.3 | 53.2
CC(C)N(C)F | CN=C(C)C.F | -33.5 | 48.0
O=P(O)(O)O[SiH2-](F)Cl | F.O=P([O-])(O)O[SiH2]Cl | 12.8 | 18.7
CC(C)C1(F)CCSC1 | CC(C)=C1CCSC1.F | 15.9 | 58.2
C[C@H]1C[C@H]1CF | C=C1CC1C.F | 22.5 | 71.7
CC(C)N(C)F | C=NC(C)C.F | -30.5 | 44.9
CC(F)(CBr)CC1=NNO1 | C=C(CBr)CC1=NNO1.F | 16.0 | 61.0
C#C[C@]1(CC)S[C@]1(C)F | C#CC1(CC)SC1=C.F | 20.6 | 66.9
CC1(O)NNC=C=C1F | CC([O-])=C=C=C[NH+]=N.F | 4.3 | 52.9
C[C@]1(F)N=CS[C@@H]1C=O | Cc1ncsc1C=O.F | -6.0 | 46.9